Calculated reactions, lowest barriers found (electronic energies, gas phase; products apart; closed-shell steps only)

From N=C(Cl)C(Cl)CF
1. Cl.N#CC(Cl)CF; activation energy 46.6 ± 0.5 kcal/mol, ΔE +8.1 ± 0.5 kcal/mol
2. Cl.N=C=C(Cl)CF; activation energy 55.6 ± 0.5 kcal/mol, ΔE +32.0 ± 0.5 kcal/mol
3. N=C(Cl)C(F)CCl; activation energy 64.2 ± 0.5 kcal/mol, ΔE +0.3 ± 0.5 kcal/mol
4. N/C(Cl)=C(/Cl)CF; activation energy 67.2 ± 0.5 kcal/mol, ΔE +6.6 ± 0.5 kcal/mol
5. Cl.N=C(Cl)/C=C/F; activation energy 67.5 ± 0.5 kcal/mol, ΔE +13.4 ± 0.5 kcal/mol
6. FC[C@]1(Cl)N[C@H]1Cl; activation energy 80.0 ± 2.1 kcal/mol, ΔE +20.9 ± 0.5 kcal/mol
7. FCCCl.N#CCl; activation energy 107.9 ± 0.5 kcal/mol, ΔE +20.4 ± 0.5 kcal/mol

From C/N=C\C(S)/C=N\O
1. CN[C@H]1ON=C[C@@H]1S; activation energy 45.1 ± 0.6 kcal/mol, ΔE -15.0 ± 0.6 kcal/mol
2. C=N[C@H]1[C@H](S)[C@H]1NO; activation energy 49.6 ± 0.6 kcal/mol, ΔE +16.7 ± 0.6 kcal/mol
3. C/N=C\C=C/N=O.S; activation energy 51.8 ± 0.6 kcal/mol, ΔE +30.6 ± 2.1 kcal/mol
4. CN[C@H]1S[C@@H]1/C=N\O; activation energy 57.4 ± 0.6 kcal/mol, ΔE -5.8 ± 0.6 kcal/mol

From CCC(=N)/C(=C\F)OC
1. CCC1=C(OC)C(F)N1; activation energy 50.2 ± 0.6 kcal/mol, ΔE +11.0 ± 0.6 kcal/mol
2. CCC(=N)C(=O)C(C)F; activation energy 72.5 ± 0.7 kcal/mol, ΔE -26.6 ± 0.6 kcal/mol
3. CO/C(=C/F)C1(N)CC1; activation energy 86.1 ± 2.1 kcal/mol, ΔE +13.4 ± 0.6 kcal/mol
4. C/C=C(N)\C(=C/F)OC; activation energy 86.4 ± 0.6 kcal/mol, ΔE +1.7 ± 0.6 kcal/mol
5. CCC#N.CO/C=C/F; activation energy 96.0 ± 0.6 kcal/mol, ΔE +5.9 ± 0.6 kcal/mol
6. CC.CO/C(C#N)=C/F; activation energy 102.6 ± 0.7 kcal/mol, ΔE +9.7 ± 0.6 kcal/mol

From C=C(C=O)CCCC
1. C=C1CC[C@H](C)[C@H]1O; activation energy 83.2 ± 0.3 kcal/mol, ΔE -4.1 ± 0.3 kcal/mol
2. CC1CC/C(=C/O)C1; activation energy 83.7 ± 0.4 kcal/mol, ΔE -5.6 ± 0.3 kcal/mol
3. C[C@H]1CC[C@H](C=O)C1; activation energy 94.5 ± 0.3 kcal/mol, ΔE -12.5 ± 0.3 kcal/mol

From O=C=CSC1(C=O)CC1=O
1. O=C=CSC1=COC(=O)C1; activation energy 13.0 ± 0.7 kcal/mol, ΔE -39.0 ± 0.7 kcal/mol
2. O=C=CS/C(C=C=O)=C/O; activation energy 18.5 ± 0.7 kcal/mol, ΔE -14.0 ± 0.7 kcal/mol
3. O=C(C=S)O/C=C1/CC1=O; activation energy 41.6 ± 0.7 kcal/mol, ΔE +12.1 ± 0.7 kcal/mol
4. O=C(C=S)O/C=C1\CC1=O; activation energy 43.5 ± 0.7 kcal/mol, ΔE +11.5 ± 0.7 kcal/mol
5. O=CC1=C(OC(=O)C=S)C1; activation energy 45.3 ± 0.7 kcal/mol, ΔE +17.2 ± 0.7 kcal/mol
6. O=CC12C=C1OC(=O)CS2; activation energy 49.5 ± 0.7 kcal/mol, ΔE +4.5 ± 0.7 kcal/mol

From C=NOC(C)(C)CN
1. CC1(C)CNCNO1; activation energy 56.8 ± 0.6 kcal/mol, ΔE -3.4 ± 0.6 kcal/mol
2. C=C(C)CN.CN=O; activation energy 58.5 ± 0.6 kcal/mol, ΔE +33.4 ± 0.6 kcal/mol
3. CC(C)=CN.CN=O; activation energy 58.6 ± 0.6 kcal/mol, ΔE +28.6 ± 0.6 kcal/mol
4. CN1NCC(C)(C)O1; activation energy 77.8 ± 2.1 kcal/mol, ΔE +10.7 ± 0.6 kcal/mol
5. C=N.C=NOC(C)C; activation energy 107.0 ± 0.6 kcal/mol, ΔE +24.4 ± 0.6 kcal/mol